Calculated reactions, lowest barriers found (electronic energies, gas phase; reactants and products apart; machine-learned potential)

reaction, barrier, reaction energy (kcal/mol)
BOC(C)/C(C)=N\C>>C[C@@H]1OBN(C)[C@H]1C,37 ± 1,-49 ± 1
BOC(C)/C(C)=N\C>>BOC(C)C(=C)NC,64 ± 1,0 ± 1
BOC(C)/C(C)=N\C>>BO.C=C/C(C)=N\C,69 ± 1,13 ± 1
BOC(C)/C(C)=N\C>>BO/C=C(\C)N=C.C,79 ± 1,19 ± 1
BOC(C)/C(C)=N\C>>BO.C=N/C(C)=C\C,82 ± 1,13 ± 1
BOC(C)/C(C)=N\C>>BO/C=C(/C)N=C.C,87 ± 1,22 ± 1
BOC(C)/C(C)=N\C>>BO/C(=N\C)C(C)C,91 ± 1,-7 ± 1
CNC(OC)C(=O)C=O>>C=O.CN/C=C(\O)C=O,43 ± 1,3 ± 1
CNC(OC)C(=O)C=O>>C/N=C/OC.O=C=CO,52 ± 1,31 ± 1
CNC(OC)C(=O)C=O>>C/N=C(OC)/C(O)=C\O,67 ± 1,-2 ± 1
CNC(OC)C(=O)C=O>>CN[C@@H]1OC[C@@H](O)C1=O,83 ± 1,-13 ± 1
C=C=C1CN=CC(N)O1>>C=CC(=O)C/N=C\C=N,38 ± 1,-12 ± 1
C=C=C1CN=CC(N)O1>>C=C=C1C=NC=CO1.N,52 ± 1,13 ± 1
C=C=C1CN=CC(N)O1>>C=C=C(O)C/N=C\C=N,59 ± 1,12 ± 1
C=C=C1CN=CC(N)O1>>C=C1[C@H]2N=C[C@@H](N)O[C@@H]12,70 ± 1,9 ± 1
C=C=C1CN=CC(N)O1>>C=C=C=C/N=C\C(N)O,81 ± 1,19 ± 1
OCO[C@@H]1N[C@H]1S>>NC(C=S)OCO,33 ± 1,-16 ± 1
OCO[C@@H]1N[C@H]1S>>N=CC(S)OCO,47 ± 1,-12 ± 1
OCO[C@@H]1N[C@H]1S>>C=O.O[C@@H]1N[C@H]1S,50 ± 1,14 ± 1
OCO[C@@H]1N[C@H]1S>>OCOCNC=S,54 ± 1,-25 ± 1
OCO[C@@H]1N[C@H]1S>>OCO.SC1=CN1,85 ± 1,54 ± 1
C=NCC(C)S.FN(Br)C1=CC1>>CC(S)/C=N/CC1(N(F)Br)CC1,20 ± 1,-60 ± 1
CS/C(C)=C(\CCl)CCN>>C=C(CCN)C(C)(Cl)SC,38 ± 1,1 ± 1
CS/C(C)=C(\CCl)CCN>>C=C/C(CCl)=C(\C)SC.N,67 ± 1,12 ± 1
CS/C(C)=C(\CCl)CCN>>CS[C@@H](C)[C@]1(CCl)C[C@H]1N,70 ± 1,4 ± 1
CS/C(C)=C(\CCl)CCN>>CS[C@@H](C)[C@]1(CCl)CCN1,71 ± 1,7 ± 1
CS/C(C)=C(\CCl)CCN>>CC(=S)C(C)(CCl)CCN,80 ± 2,-5 ± 1